Lowest calculated barriers found (electronic energies, gas phase; reactants and products apart; closed-shell steps only)

From [SiH3]C12C=C1C2
- C=C1C=C1[SiH3]: energy change -107 ± 2 kJ/mol; activation energy 118 ± 2 kJ/mol  (ring opening)
- [SiH2]=C1C=CC1: energy change -122 ± 2 kJ/mol; activation energy 122 ± 2 kJ/mol
- [SiH3]C1=CC=C1: energy change -60 ± 2 kJ/mol; activation energy 213 ± 2 kJ/mol
- C1[C@@]23C[C@@]12[SiH2]3: energy change -98 ± 2 kJ/mol; activation energy 252 ± 2 kJ/mol


From CC1(C)C(=O)C1(N)Br
- CC(C)=C([O-])C(=[NH2+])Br: energy change 5 ± 2 kJ/mol; activation energy 66 ± 2 kJ/mol  (ring opening)
- CC(C)=C(N)C(=O)Br: energy change -134 ± 2 kJ/mol; activation energy 97 ± 2 kJ/mol
- Br.CC1(C)C(=N)C1=O: energy change 120 ± 3 kJ/mol; activation energy 159 ± 3 kJ/mol  (loss of hydrogen bromide)


From C/N=C1\CC1N.FC(=S)C1C=C1
- C/N=C1\C[C@H]1[NH2+][C@](F)([S-])C1C=C1: energy change 26 ± 4 kJ/mol; activation energy 53 ± 4 kJ/mol  (addition)


From C=C1OCCC(S)(CC)O1
- CCC(=S)CCOC(C)=O: energy change -90 ± 3 kJ/mol; activation energy 98 ± 3 kJ/mol
- C/C=C(\S)CCOC(C)=O: energy change -82 ± 3 kJ/mol; activation energy 169 ± 3 kJ/mol
- C=C(O)OCCC(=S)CC: energy change 25 ± 3 kJ/mol; activation energy 176 ± 3 kJ/mol
- CC/C(S)=C/COC(C)=O: energy change -71 ± 3 kJ/mol; activation energy 231 ± 9 kJ/mol
- C=C1OCC=C(CC)O1.S: energy change 77 ± 3 kJ/mol; activation energy 240 ± 3 kJ/mol  (loss of hydrogen sulfide)
- C=C1OCC/C(=C/C)O1.S: energy change 87 ± 3 kJ/mol; activation energy 249 ± 3 kJ/mol  (loss of hydrogen sulfide)
- C=CC(S)(CC)OC(=C)O: energy change 52 ± 3 kJ/mol; activation energy 330 ± 3 kJ/mol


From C[C@H](C=O)[C@@H](C)C(C)(C)O
- C=C(C)[C@H](C)[C@H](C)C=O.O: energy change 55 ± 2 kJ/mol; activation energy 284 ± 2 kJ/mol  (loss of water)
- C=CC(C)C(C)(C)O.C=O: energy change 122 ± 2 kJ/mol; activation energy 328 ± 2 kJ/mol  (loss of formaldehyde)
- C.CC(=O)[C@H](C)[C@H](C)C=O: energy change 22 ± 2 kJ/mol; activation energy 362 ± 2 kJ/mol  (loss of methane)
- CC(C)=O.CCC(C)C=O: energy change 33 ± 2 kJ/mol; activation energy 367 ± 2 kJ/mol  (loss of acetone)
- C.C/C(C=O)=C\C(C)(C)O: energy change 60 ± 2 kJ/mol; activation energy 385 ± 9 kJ/mol  (loss of methane)


From C1CC[SiH2]C1.NC1OC1=C=S
- [NH2+]=CC(=O)[C@H]([S-])[C@H]1CC[SiH2]C1: energy change -96 ± 9 kJ/mol; activation energy 163 ± 3 kJ/mol


From N/C([O-])=N\Cc1ccccc1
- [O-]C1=NCC2(C=C[CH-]C=C2)[NH2+]1: energy change 144 ± 3 kJ/mol; activation energy 145 ± 3 kJ/mol  (ring closure (ring of 5))


From CSCCSC
- C=CSC.CS: energy change 89 ± 2 kJ/mol; activation energy 302 ± 2 kJ/mol  (loss of methanethiol)
- C[S+](C)CC[S-]: energy change 168 ± 2 kJ/mol; activation energy 323 ± 2 kJ/mol  ([1,4] shift of a group)
- C=C.CSSC: energy change 78 ± 2 kJ/mol; activation energy 360 ± 9 kJ/mol  (loss of ethylene)
- CS/C=C\SC.[H][H]: energy change 142 ± 2 kJ/mol; activation energy 456 ± 2 kJ/mol  (loss of hydrogen)


From C=C(C)C1CNN(C)O1
- C=C(C)C=O.C=[NH+][N-]C: energy change 46 ± 3 kJ/mol; activation energy 102 ± 3 kJ/mol  (retro-[3+2] cycloaddition)
- C=NNCC(O)C(=C)C: energy change -95 ± 3 kJ/mol; activation energy 171 ± 3 kJ/mol


From CC[C@H]1[C@@H](Cl)[C@@H]2S[C@H]12
- CC[C@@H]1C(S)=C[C@@H]1Cl: energy change -2 ± 2 kJ/mol; activation energy 233 ± 9 kJ/mol
- CC[C@H]1C(Cl)=C[C@@H]1S: energy change 5 ± 2 kJ/mol; activation energy 261 ± 2 kJ/mol


From C/C(CN)=C(\C)C(C)S
- C/C=C(/C)C(C)(S)CN: energy change 10 ± 3 kJ/mol; activation energy 207 ± 3 kJ/mol  ([1,3] shift of a group)
- C/C(=C/N)[C@H](C)[C@H](C)S: energy change -24 ± 3 kJ/mol; activation energy 247 ± 9 kJ/mol
- C=C/C(C)=C(/C)CN.S: energy change 76 ± 3 kJ/mol; activation energy 262 ± 9 kJ/mol  (loss of hydrogen sulfide)
- C=C(CN)/C(C)=C\C.S: energy change 85 ± 3 kJ/mol; activation energy 271 ± 3 kJ/mol  (loss of hydrogen sulfide)
- C[C@H](S)[C@@H](C)[C@@]1(C)CN1: energy change 42 ± 3 kJ/mol; activation energy 336 ± 3 kJ/mol
- C.CC(=C/S)/C(C)=C/N: energy change 47 ± 3 kJ/mol; activation energy 353 ± 3 kJ/mol  (loss of methane)


From C1NN2CC2O1
- C=[NH+][N-]CC=O: energy change 2 ± 2 kJ/mol; activation energy 98 ± 2 kJ/mol
- CC1=NNCO1: energy change -154 ± 2 kJ/mol; activation energy 184 ± 2 kJ/mol
- C1=NNCOC1: energy change -102 ± 2 kJ/mol; activation energy 211 ± 9 kJ/mol
- CC1N=NCO1: energy change -133 ± 2 kJ/mol; activation energy 242 ± 2 kJ/mol
- C=[O+][CH-]CN=N: energy change 184 ± 2 kJ/mol; activation energy 242 ± 2 kJ/mol
- [CH-]1C2OC[NH2+]N12: energy change 250 ± 2 kJ/mol; activation energy 262 ± 2 kJ/mol  (hydrogen shift)